Computed reactant, transition state and product (gas phase, no zero-point energy; machine-learned potential, ±2 kJ/mol)

Cl[C@]12CON[C@H]1OC2 → C=C(Cl)CO/C=[NH+]\[O-]

14
reactant, positions in Å
Cl 2.00 -0.78 1.08
C 0.43 -0.41 0.37
C 0.39 -0.63 -1.13
O -0.62 0.26 -1.59
N -0.46 1.47 -0.82
C -0.15 1.02 0.50
O -1.29 0.52 1.19
C -0.81 -0.84 1.15
H 0.10 -1.63 -1.43
H 1.37 -0.38 -1.57
H 0.35 1.94 -1.21
H 0.40 1.78 1.05
H -1.49 -1.50 0.62
H -0.59 -1.22 2.15

14
transition state, 167 kJ/mol above the reactant
Cl 2.13 -0.67 0.97
C 0.53 -0.69 0.26
C 0.39 -0.93 -1.10
O -0.57 0.74 -1.72
N -0.27 1.57 -0.77
C -0.29 1.13 0.49
O -1.34 0.37 0.95
C -0.67 -0.89 1.16
H -0.48 -1.46 -1.45
H 1.26 -0.92 -1.74
H 0.47 2.24 -0.97
H 0.18 1.80 1.21
H -1.33 -1.69 0.85
H -0.39 -1.00 2.21

14
product, +72 kJ/mol relative to the reactant
Cl 2.17 -0.72 0.99
C 0.65 -1.07 0.22
C 0.60 -1.43 -1.06
O -0.96 1.25 -1.72
N -0.40 1.79 -0.72
C -0.44 1.41 0.53
O -1.22 0.38 0.89
C -0.57 -0.89 1.08
H -0.36 -1.59 -1.52
H 1.49 -1.51 -1.66
H 0.15 2.63 -0.89
H 0.11 1.99 1.25
H -1.32 -1.63 0.82
H -0.30 -1.00 2.14

Changing bonds at start, saddle and product (Å; atoms numbered as listed): C2-C6 1.55, 2.01, 2.72; C3-O4 1.43, 2.02, 3.16


CC(O)(Br)/C=C/N → C/C(O)=C\C(N)Br ([1,3] shift of a group)

15
reactant, positions in Å
C 1.70 0.06 -0.46
C 0.48 0.95 -0.34
O 0.23 1.66 -1.51
Br 0.96 2.32 1.10
C -0.78 0.30 0.07
C -0.87 -0.96 0.49
N -2.05 -1.62 0.79
H 1.94 -0.41 0.49
H 1.51 -0.70 -1.21
H 2.56 0.66 -0.76
H 1.02 2.17 -1.73
H -1.66 0.92 -0.01
H 0.01 -1.59 0.57
H -1.98 -2.34 1.48
H -2.84 -1.01 0.96

15
transition state, 54 kJ/mol above the reactant
C 1.61 -0.05 -0.88
C 0.28 0.62 -0.85
O 0.13 1.69 -1.59
Br 1.18 1.57 1.82
C -0.90 0.10 -0.33
C -0.83 -0.78 0.73
N -1.86 -1.17 1.44
H 1.74 -0.75 -0.07
H 1.68 -0.57 -1.84
H 2.39 0.70 -0.79
H 1.00 2.05 -1.81
H -1.82 0.62 -0.54
H 0.13 -1.16 1.06
H -1.72 -1.68 2.30
H -2.77 -0.78 1.29

15
product, -2 kJ/mol relative to the reactant
C 1.66 0.15 -0.94
C 0.24 0.58 -1.03
O -0.07 1.37 -2.11
Br 0.32 0.63 2.53
C -0.73 0.31 -0.16
C -0.56 -0.53 1.04
N -1.77 -1.10 1.48
H 1.84 -0.50 -0.09
H 1.96 -0.37 -1.85
H 2.30 1.03 -0.82
H 0.71 1.47 -2.66
H -1.72 0.73 -0.33
H 0.20 -1.29 0.94
H -1.66 -1.64 2.32
H -2.49 -0.41 1.61

Changing bonds at start, saddle and product (Å; atoms numbered as listed): C2-Br4 2.05, 2.97, 3.57; Br4-C6 3.81, 3.28, 2.09